Computed reactions, easiest found (gas phase, no zero-point energy; reactants and products apart; closed-shell steps only; from a machine-learned potential)

C=C=C(O)C(N)CO

| product | barrier (kcal/mol) | reaction energy (kcal/mol) |
|---|---|---|
| C=C/C(O)=C\N.C=O | 41 ± 1 | 7 ± 1 |
| C=C[C@]1(O)OC[C@@H]1N | 56 ± 1 | -8 ± 1 |
| C=C[C@]1(O)N[C@H]1CO | 57 ± 1 | -4 ± 1 |
| CC#CO.N=CCO | 60 ± 1 | 29 ± 1 |
| C=C1OC[C@H](N)[C@@H]1O | 70 ± 1 | -23 ± 1 |
| C=C=C(O)C(=C)N.O | 72 ± 1 | 9 ± 1 |
| C=C=C=O.NCCO | 84 ± 2 | 23 ± 1 |
| C=C=CO.N=CCO | 107 ± 1 | 24 ± 1 |

* * *

CC[C@H](OC)[C@@H](C)/C=C\O

| product | barrier (kcal/mol) | reaction energy (kcal/mol) |
|---|---|---|
| C/C=C/CO.C/C=C/OC | 66 ± 1 | 27 ± 1 |
| CCC(OC)/C(C)=C\C=O.[H][H] | 71 ± 1 | 25 ± 1 |
| C/C=C/C(C)/C=C\O.CO | 75 ± 1 | 19 ± 1 |
| CC[C@H](O)[C@H](/C=C\O)CC | 113 ± 2 | -11 ± 1 |

* * *

CC1=C(Cl)NN(C)CC1

| product | barrier (kcal/mol) | reaction energy (kcal/mol) |
|---|---|---|
| C=NCCC(C)C(=N)Cl | 40 ± 1 | -17 ± 1 |
| C/N=C\C/C(C)=C(\N)Cl | 60 ± 2 | -9 ± 1 |
| CC1=C(Cl)[NH2+]N(C)C[CH-]1 | 61 ± 1 | 49 ± 1 |

* * *

CS/C(F)=C\O.N=C=C1NC1=O

| product | barrier (kcal/mol) | reaction energy (kcal/mol) |
|---|---|---|
| CS[C@](F)(C=O)C(=N)[C@@H]1NC1=O | 17 ± 1 | -52 ± 1 |
| CS[C@H](F)[C@H](O)[C@@]1(C#N)NC1=O | 24 ± 1 | -60 ± 1 |
| CSC(F)(CO)C(=N)C1=NC1=O | 29 ± 1 | -42 ± 1 |